Computed reactant, transition state and product (gas phase, no zero-point energy; machine-learned potential, ±0.6 kcal/mol)

O=CC1=NCSC1=O → O=Cc1[nH+]csc1[O-] ([1,2] hydrogen shift)

11
reactant, positions in Å
O 1.35 1.22 -2.29
C 1.13 0.20 -1.70
C 0.30 0.11 -0.46
N 0.02 -1.05 -0.01
C -0.81 -1.03 1.17
S -1.18 0.67 1.66
C -0.24 1.31 0.29
O -0.07 2.46 0.03
H 1.50 -0.78 -2.03
H -0.28 -1.55 1.98
H -1.73 -1.58 0.96

11
transition state, 49.0 kcal/mol above the reactant
O 1.12 1.15 -2.38
C 0.90 0.16 -1.72
C 0.28 0.16 -0.40
N 0.11 -1.02 0.22
C -0.61 -0.91 1.41
S -0.99 0.68 1.87
C -0.18 1.34 0.31
O -0.12 2.51 0.06
H 1.16 -0.85 -2.08
H -0.64 -1.76 2.07
H -1.02 -1.48 0.24

11
product, 3.4 kcal/mol relative to the reactant
O 0.90 1.08 -2.47
C 0.62 0.15 -1.75
C 0.13 0.23 -0.40
N -0.13 -0.93 0.29
C -0.58 -0.85 1.52
S -0.74 0.75 2.04
C -0.13 1.40 0.37
O -0.04 2.58 0.15
H 0.74 -0.90 -2.11
H -0.79 -1.72 2.11
H 0.02 -1.83 -0.16

Bond lengths, start to saddle to product (Å; atoms in order): C5–H11 1.09, 1.36, 2.03; N4–H11 2.07, 1.23, 1.01


ClC1=C[C@@]2(Cl)O[C@H]2O1 → O=C/C(Cl)=C\C(=O)Cl

10
reactant, positions in Å
Cl 0.23 -2.99 -0.05
C 0.06 -1.30 -0.03
C 0.57 -0.40 0.82
C 0.16 0.91 0.29
Cl -0.03 2.28 1.32
O 0.64 1.16 -1.04
C -0.64 0.60 -0.90
O -0.70 -0.79 -1.05
H 1.17 -0.60 1.69
H -1.48 1.12 -1.33

10
transition state, 15.5 kcal/mol above the reactant
Cl 1.28 -2.43 1.18
C 0.65 -1.00 0.51
C -0.31 -0.95 -0.47
C -0.49 0.41 -0.73
Cl -1.36 1.06 -2.02
O -0.96 1.41 0.85
C 0.19 1.23 0.27
O 1.10 0.12 0.97
H -0.82 -1.79 -0.91
H 0.90 2.04 0.10

10
product, -25.6 kcal/mol relative to the reactant
Cl 1.66 -2.73 0.29
C 0.99 -1.10 0.56
C -0.11 -0.82 -0.39
C -0.69 0.38 -0.54
Cl -1.95 0.55 -1.68
O -0.92 2.67 0.02
C -0.31 1.64 0.18
O 1.42 -0.41 1.42
H -0.44 -1.65 -0.99
H 0.55 1.56 0.85

Changing bonds at start, saddle and product (Å; atoms numbered as listed): C4–O6 1.44, 1.93, 2.37; C7–O8 1.40, 1.60, 2.96


CO[C@@]1(N=O)C[C@@H](S)O1 → COC(O)(CC=S)N=O

16
reactant, positions in Å
C 0.76 -2.15 -0.55
O 0.32 -1.29 0.51
C -0.48 -0.26 0.10
N -1.77 -0.84 -0.42
O -2.76 -0.26 -0.06
C -0.55 0.92 1.06
C -0.02 1.73 -0.12
S 1.54 2.59 0.03
O 0.04 0.54 -0.96
H -0.07 -2.72 -0.96
H 1.49 -2.81 -0.10
H 1.23 -1.56 -1.34
H -1.55 1.18 1.39
H 0.13 0.82 1.90
H -0.72 2.45 -0.54
H 2.17 1.61 0.68

16
transition state, 41.4 kcal/mol above the reactant
C 0.95 -2.11 -0.29
O 0.46 -1.15 0.66
C -0.38 -0.21 0.18
N -1.56 -0.87 -0.51
O -2.57 -0.22 -0.45
C -0.66 0.96 1.10
C -0.13 1.92 0.03
S 1.50 2.53 0.15
O 0.19 0.63 -0.90
H 0.15 -2.72 -0.68
H 1.66 -2.71 0.26
H 1.46 -1.60 -1.10
H -1.71 1.07 1.33
H -0.04 0.94 1.99
H -0.87 2.51 -0.50
H 1.27 1.00 -0.64

16
product, -8.2 kcal/mol relative to the reactant
C 0.38 -2.47 -0.31
O 0.04 -1.37 0.55
C -0.02 -0.14 -0.06
N -1.30 -0.17 -0.91
O -2.05 0.74 -0.69
C -0.11 0.90 1.05
C -0.28 2.31 0.58
S 0.71 3.10 -0.43
O 1.01 0.03 -0.95
H -0.31 -2.53 -1.15
H 0.29 -3.35 0.31
H 1.39 -2.36 -0.67
H -0.92 0.62 1.71
H 0.83 0.82 1.60
H -1.13 2.85 1.00
H 1.21 0.98 -1.01

Bond lengths, start to saddle to product (Å; atoms in order): C7–O9 1.46, 1.62, 3.04; S8–H16 1.34, 1.74, 2.25; O9–H16 2.89, 1.17, 0.97